Calculated reactions, lowest barriers found (gas phase, no zero-point energy; products apart, ions in contact; closed-shell steps only)

CC[C@@]1(Cl)C2=NN[C@H]1CC=C2
1. CC[C@]1(Cl)[C@@H]2CC=C[C@@]21N=N; ΔE -58 ± 3 kJ/mol; barrier 137 ± 3 kJ/mol
2. CC[C@@]1(Cl)C2=CC=C[C@@H]1NN2; ΔE 52 ± 3 kJ/mol; barrier 249 ± 9 kJ/mol
3. CC[C@@]1(Cl)[C-]2C=CC[C@@H]1N=[NH+]2; ΔE 33 ± 3 kJ/mol; barrier 251 ± 9 kJ/mol
4. CC[C@@]1(Cl)C2=C=CC[C@@H]1NN2; ΔE 94 ± 3 kJ/mol; barrier 282 ± 3 kJ/mol

* * *

C1=C2CCOC12
1. C=C1C=C1.C=O; ΔE 76 ± 1 kJ/mol; barrier 134 ± 1 kJ/mol
2. OCCC1=C=C1; ΔE 43 ± 1 kJ/mol; barrier 304 ± 1 kJ/mol

* * *

C/C(O)=C1\CBCN1C
1. BCN(C)C(=C)C(=C)O; ΔE 108 ± 3 kJ/mol; barrier 282 ± 3 kJ/mol
2. C=C=C1CBCN1C.O; ΔE 116 ± 3 kJ/mol; barrier 349 ± 3 kJ/mol

* * *

C=[O+]CCC(C)=O
1. C=O.CC1=[O+]CC1; ΔE 46 ± 1 kJ/mol; barrier 92 ± 1 kJ/mol
2. COCC1[O+]=C1C; ΔE 122 ± 1 kJ/mol; barrier 225 ± 1 kJ/mol
3. C1COC1.CC#[O+]; ΔE 145 ± 1 kJ/mol; barrier 240 ± 1 kJ/mol

* * *

C/C=C(/Br)C(C)(C)CC
1. C=C.CCC(Br)=C(C)C; ΔE 86 ± 3 kJ/mol; barrier 242 ± 3 kJ/mol
2. C=CC(Br)=C(C)C.CC; ΔE 68 ± 3 kJ/mol; barrier 324 ± 9 kJ/mol

* * *

CC/C(=C/N)C(C)(C)N
1. CCC(C=N)=C(C)C.N; ΔE 46 ± 3 kJ/mol; barrier 159 ± 3 kJ/mol